Easiest reactions found, calculated (electronic energies, gas phase; from a machine-learned potential, ±0.03 eV)

product, barrier, reaction energy (eV)

COC1=NCC(C#N)=C1N
COC1=C(N)C(C#N)C=N1	2.04	0.98
COc1[nH]cc(C#N)c1N	2.09	0.26
COC1=NCC(=C=N)C1=N	2.42	1.28